Computed reactions, easiest found (electronic energies, gas phase; relative to separate molecules; products apart, ions in contact; closed-shell steps only)

Start: CC(C)C1CN=C(F)N(N)S1
* CC(C)C1CN=C(F)/S1=N\N, activation energy 71.8 ± 2.2 kcal/mol   ΔE = 37.8 ± 0.8 kcal/mol
* C[C@@H]1C[C@]2(F)NC[C@H]1SN2N, activation energy 87.2 ± 0.8 kcal/mol   ΔE = -8.4 ± 0.8 kcal/mol

* * *

Start: CC(=N)C(C)(O)/C(F)=C(/O)S
* CC(=[NH2+])C(C)(O)/C(F)=C(/O)[S-], activation energy 10.2 ± 0.8 kcal/mol   ΔE = 1.0 ± 0.8 kcal/mol
* CC(=N)/C(C)=C(\F)C(O)=S.O, activation energy 31.3 ± 0.8 kcal/mol   ΔE = 1.9 ± 0.8 kcal/mol
* CC(=N)/C(C)=C(/F)C(O)=S.O, activation energy 34.8 ± 0.8 kcal/mol   ΔE = -0.7 ± 0.8 kcal/mol
* CC(=N)C(C)(O)C(F)=C=S.O, activation energy 43.4 ± 0.8 kcal/mol   ΔE = 21.5 ± 0.8 kcal/mol
* CC(=N)/C(C)=C(\F)C(=O)S.O, activation energy 48.7 ± 0.8 kcal/mol   ΔE = -2.6 ± 0.8 kcal/mol
* CC(=N)C(C)(O)C(F)=C=O.S, activation energy 57.0 ± 0.8 kcal/mol   ΔE = 23.6 ± 0.8 kcal/mol

* * *

Start: C/C=C(\C[C@@H](C)N)O[C@H](C)Cl
* C=CCl.CCC(=O)CC(C)N, activation energy 52.6 ± 0.8 kcal/mol   ΔE = 10.7 ± 0.8 kcal/mol
* C/C=C(\C)OC(C)Cl.CC=N, activation energy 100.1 ± 0.8 kcal/mol   ΔE = 19.1 ± 0.8 kcal/mol

* * *

Start: CNC1C(=O)NCN1OC
* CNC1C(O)=NCN1OC, activation energy 58.5 ± 0.7 kcal/mol   ΔE = 9.8 ± 0.7 kcal/mol
* CNC1N=CNC1=O.CO, activation energy 58.7 ± 0.7 kcal/mol   ΔE = -26.0 ± 0.7 kcal/mol
* CNC(=O)/C(=N/OC)NC, activation energy 73.0 ± 2.1 kcal/mol   ΔE = -11.5 ± 0.7 kcal/mol
* C/N=C/N(CN[C]O)OC, activation energy 73.8 ± 0.7 kcal/mol   ΔE = 48.2 ± 0.7 kcal/mol
* CNC1=C([O-])[NH2+]CN1OC, activation energy 86.0 ± 0.7 kcal/mol   ΔE = 38.2 ± 0.7 kcal/mol

* * *

Start: C1O[C@@H]2CN[C@H]12.C=NC/N=C\Cl
* C=NC/N=C\[NH+]1CC2OCC21.[Cl-], activation energy 12.9 ± 0.8 kcal/mol   ΔE = 1.9 ± 0.8 kcal/mol

* * *

Start: N/N=C1\OCNC1N
* C=NC(N)/C(O)=N/N, activation energy 37.2 ± 0.6 kcal/mol   ΔE = 5.4 ± 0.6 kcal/mol
* C=N.N/N=C(\[O-])C=[NH2+], activation energy 40.5 ± 0.6 kcal/mol   ΔE = 30.4 ± 0.6 kcal/mol
* N.N/N=C1/C=NCO1, activation energy 51.8 ± 0.6 kcal/mol   ΔE = 7.2 ± 0.6 kcal/mol